[4+2] cycloaddition, calculated (electronic energies, gas phase; relative to the pair in contact; ±3 kJ/mol)

(reaction energy; kJ/mol)
C=Cc1ccc(Cl)cc1.CC#[O+]>>C=CC1=C[C@H]2C(Cl)=C[C@@H]1[O+]=C2C  +49
C=Cc1ccccc1.C=[NH2+]>>C=CC1=C[C@H]2C=C[C@@H]1[NH2+]C2  +26
C=Cc1ccc(C)cc1.C=[NH2+]>>C=CC1=C[C@H]2[NH2+]C[C@@H]1C=C2C  +10
C=Cc1ccc(C(F)(F)F)cc1.CC#[O+]>>C=CC1=C[C@H]2C(C(F)(F)F)=C[C@@H]1[O+]=C2C  +49
C=CC(C)=O.O=[N+]=O>>CC1=CCO[N+](=O)O1  +45